Lowest calculated barriers found (electronic energies, gas phase; reactants and products apart; closed-shell steps only; from a machine-learned potential)

reaction, reaction energy, barrier (eV)
COC(C)=C=C(C)CBr -> C=O.CC#CC(C)CBr | 0.62 ± 0.03 | 2.27 ± 0.03
COC(C)=C=C(C)CBr -> CC(=O)/C(C)=C(/C)CBr | -1.40 ± 0.03 | 2.87 ± 0.03
COC(C)=C=C(C)CBr -> CC#C/C(C)=C/Br.CO | 0.83 ± 0.03 | 3.08 ± 0.03
COC(C)=C=C(C)CBr -> CC#C/C(C)=C\Br.CO | 0.82 ± 0.03 | 3.16 ± 0.03
COC(C)=C=C(C)CBr -> C.C=C(C#CCBr)OC | 1.10 ± 0.03 | 4.07 ± 0.03
COC([O-])CC(C)(C)C -> COC(O)[CH-]C(C)(C)C | 1.46 ± 0.02 | 1.97 ± 0.02
C=C(CF)/C(Cl)=N/C#N -> N#CN1CC(CF)=C1Cl | 1.02 ± 0.03 | 2.16 ± 0.03
C=C(CF)/C(Cl)=N/C#N -> N#C/N=C1/CC1(Cl)CF | 1.27 ± 0.03 | 3.51 ± 0.03
C=C(CF)/C(Cl)=N/C#N -> C=C1[C@@H](F)[C@@]1(Cl)N=C=N | 1.69 ± 0.03 | 4.63 ± 0.03
COCC[C@@]1(N)C[C@@H]1C -> C=C(C)C(N)CCOC | -0.24 ± 0.03 | 2.88 ± 0.03
COCC[C@@]1(N)C[C@@H]1C -> C=C[C@@]1(N)C[C@@H]1C.CO | 0.72 ± 0.03 | 3.15 ± 0.03
COCC[C@@]1(N)C[C@@H]1C -> C=CC(C)(N)CCOC | -0.20 ± 0.03 | 3.38 ± 0.03
COCC[C@@]1(N)C[C@@H]1C -> CC1CC1=N.CCOC | 1.33 ± 0.03 | 4.84 ± 0.03
CCS[C@@H](C)C[C@H](C)OC -> C=C.CO[C@@H](C)C[C@H](C)S | 1.09 ± 0.03 | 3.39 ± 0.03
CCS[C@@H](C)C[C@H](C)OC -> CCS[C@@H](C)[C@H](C)COC | 0.17 ± 0.03 | 4.63 ± 0.03
NC(=S)C(=O)O.S=CC1=NS1 -> N=C(SC1(C=S)NS1)C(=O)O | -0.58 ± 0.03 | 0.40 ± 0.03
NC(=S)C(=O)O.S=CC1=NS1 -> NC(=S)C(=O)OC(S)C1=NS1 | -0.62 ± 0.03 | 0.66 ± 0.03
NC(=S)C(=O)O.S=CC1=NS1 -> NC1=C(O)OSC(C2=NS2)S1 | 0.68 ± 0.03 | 0.97 ± 0.03
NC(=S)C(=O)O.S=CC1=NS1 -> NC(=S)C1(O)OSC=C2SN21 | 0.22 ± 0.03 | 0.97 ± 0.04
NC(=S)C(=O)O.S=CC1=NS1 -> O=C(O)C(=S)NS/C=C1\NS1 | -0.39 ± 0.03 | 1.23 ± 0.03
CNOCCl.O=C=C=C(F)Cl -> CN(OCCl)C(F)(Cl)C#CO | 0.07 ± 0.03 | 1.99 ± 0.04
C[C@@H]1CC[C@]1(N)F -> CC1CCC1=N.F | 0.73 ± 0.02 | 1.89 ± 0.02
C[C@@H]1CC[C@]1(N)F -> CC1CC=C1N.F | 0.95 ± 0.02 | 2.03 ± 0.02
C[C@@H]1CC[C@]1(N)F -> CC1CC=C1F.N | 1.27 ± 0.02 | 3.52 ± 0.02
C[C@@H]1CC[C@]1(N)F -> CCCCC(=N)F | -0.34 ± 0.02 | 3.88 ± 0.02
C[C@@H]1CC[C@]1(N)F -> CCC(C)C(=N)F | -0.38 ± 0.02 | 3.88 ± 0.02
C[C@@H](Cl)[C@@](C)(S)PN -> CC(Cl)C1(C)S[PH2]1N | 0.75 ± 0.02 | 1.37 ± 0.02
C[C@@H](Cl)[C@@](C)(S)PN -> C[C@H](S)[C@](C)(Cl)PN | 0.11 ± 0.02 | 1.85 ± 0.03
C[C@@H](Cl)[C@@](C)(S)PN -> C=CC(C)(S)PN.Cl | 0.91 ± 0.02 | 2.09 ± 0.03
C[C@@H](Cl)[C@@](C)(S)PN -> C/C(=P\N)C(C)Cl.S | 0.68 ± 0.02 | 2.51 ± 0.02
C[C@@H](Cl)[C@@](C)(S)PN -> CC(=S)PN.CCCl | 0.82 ± 0.02 | 3.63 ± 0.02
C[C@@H](Cl)[C@@](C)(S)PN -> C[C@@H](Cl)[C@@H](CS)PN | 0.15 ± 0.02 | 4.00 ± 0.02
C=C/C(C)=C(\C)CCl -> CC1=CCC1(C)CCl | 0.23 ± 0.02 | 1.98 ± 0.02
C=C/C(C)=C(\C)CCl -> C=CC(C)(Cl)C(=C)C | 0.11 ± 0.02 | 2.01 ± 0.09
CCC(=O)C1CC1=O -> CCC1=CCC(=O)O1 | -1.64 ± 0.01 | 0.77 ± 0.01
CCC(=O)C1CC1=O -> CC/C(O)=C1\CC1=O | 0.68 ± 0.01 | 2.71 ± 0.01
CCC(=O)C1CC1=O -> CC1C(=O)CCC1=O | -1.66 ± 0.01 | 2.91 ± 0.01
CCC(=O)C1CC1=O -> C/C=C(\O)C1CC1=O | 0.56 ± 0.01 | 3.18 ± 0.01
C=CSN(C)[SiH3] -> C=N[SiH3].CC=S | 0.62 ± 0.02 | 1.86 ± 0.02
C=CSN(C)[SiH3] -> CC=S.CN=[SiH2] | 1.45 ± 0.02 | 2.11 ± 0.02
C=CSN(C)[SiH3] -> C=C=S.CN[SiH3] | 0.68 ± 0.02 | 2.59 ± 0.02
C=CSN(C)[SiH3] -> C=CS[SiH2]NC | -1.39 ± 0.02 | 3.01 ± 0.02